Lowest calculated barriers found (gas phase, no zero-point energy; products apart; machine-learned potential, ±2 kJ/mol)

# C/C(=C\O)N=C=N

| product | barrier (kJ/mol) | reaction energy (kJ/mol) | kind |
|---|---|---|---|
| CC1=NC(=N)C1O | 149 | 33 | ring closure (ring of 4) |
| C/C(CO)=N/C#N | 218 | -24 | [1,5] hydrogen shift |
| CC1(C=O)N=C1N | 254 | 38 |  |
| C=C=CO.N#CN | 281 | 139 |  |